Computed reactions and barriers (gas phase, no zero-point energy; products apart; closed-shell steps only; from a machine-learned potential)

CC(ON)C1=C[O:1][CH2:2][NH:3][CH2:4]1 → CC(ON)C(C=[O:1])=[CH2:4].[CH2:2]=[NH:3] (retro-[4+2] cycloaddition): broken O1-C2, N3-C4; barrier 177 ± 3 kJ/mol   energy change 98 ± 3 kJ/mol

CC(ON)[C:1]1=C[O:2][CH2:3][NH:4]C1 → C[C@H](ON)[C@H:1](C=[O:2])C[N:4]=[CH2:3] (rearrangement): broken O2-C3, N4-H5; formed C1-H5; barrier 218 ± 3 kJ/mol   energy change 23 ± 3 kJ/mol

C[CH:1](C1=[CH:4]OCNC1)[O:2][NH2:3] → C/[CH:1]=C1/CNCO[CH2:4]1.[O:2]=[NH:3] (fragmentation): broken C1-O2, N3-H5; formed C4-H5; barrier 233 ± 3 kJ/mol   energy change 133 ± 3 kJ/mol

* * *

N[CH:1](C#[C:2]Cl)[SiH2:3]O → N[CH:1]=C=[C:2](Cl)[SiH2:3]O ([1,3] shift of a group): broken C1-Si3; formed C2-Si3; barrier 162 ± 2 kJ/mol   energy change -57 ± 2 kJ/mol

N[CH:1]([C:2]#[C:3]Cl)[SiH2:4][OH:5] → [NH2+]=[CH:1]/[C:2](=[CH:3]\Cl)[SiH2:4][O-:5] (rearrangement): broken C1-Si4, O5-H6; formed C2-Si4, C3-H6; barrier 165 ± 2 kJ/mol   energy change 40 ± 2 kJ/mol

NC([C:1]#[C:2]Cl)[SiH2:3]O → N[C@@H]1/[C:1](=[CH:2]/Cl)[Si@@H:3]1O (rearrangement): broken Si3-H4; formed C1-Si3, C2-H4; barrier 216 ± 2 kJ/mol   energy change -14 ± 2 kJ/mol

O[SiH2:2]C(C#CCl)[NH2:1] → O[Si@@H:2]1[C@@H](C#CCl)[NH:1]1.[H:3][H:4] (loss of hydrogen): broken N1-H3, Si2-H4; formed N1-Si2, H3-H4; barrier 305 ± 2 kJ/mol   energy change 128 ± 2 kJ/mol

* * *

C[C@H](C(=S)CP)[C@@H](N)[C@H:2]([CH3:1])[OH:3] → C[C@H](C(=S)CP)[C@@H](N)[CH:2]=[CH2:1].[OH2:3] (loss of water): broken C1-H4, C2-O3; formed O3-H4; barrier 288 ± 3 kJ/mol   energy change 66 ± 3 kJ/mol

C[C@@H]([C@H](N)[C@H](C)[C:2](CP)=[S:3])[OH:1] → C[C@H]1[C@H](N)[C@H](C)[C@H:2](CP)[S:3][O:1]1 (rearrangement): broken O1-H4; formed O1-S3, C2-H4; barrier 305 ± 3 kJ/mol   energy change 12 ± 3 kJ/mol

C[C@H](C(=S)CP)[C@@H:3](N)[C@H:1](C)[OH:2] → CC(C(=S)CP)/[C:3](N)=[CH:1]/C.[OH2:2] (loss of water): broken C1-O2, C3-H4; formed O2-H4; barrier 326 ± 3 kJ/mol   energy change 35 ± 3 kJ/mol

C[C@@H]([C@H](N)[C@H:2](C)[C:3](=S)CP)[OH:1] → C[C@@H]([C@H](N)[CH2:2]C)[O:1][C:3](=S)CP (rearrangement): broken O1-H4, C2-C3; formed O1-C3, C2-H4; barrier 385 ± 3 kJ/mol   energy change -24 ± 3 kJ/mol

C[C@H](C(=S)CP)[C@@H:3](N)[C@H:1](C)[OH:2] → CC(C(=S)CP)[CH2:3]N.C[CH:1]=[O:2] (loss of acetaldehyde): broken C1-C3, O2-H4; formed C3-H4; barrier 401 ± 3 kJ/mol   energy change 67 ± 3 kJ/mol

* * *

BC(/C(=C\[SH:2])C(C)CCN)=[NH:1] → B/C(=C(/C=[S:2])C(C)CCN)[NH2:1] ([1,5] hydrogen shift): broken S2-H3; formed N1-H3; barrier 7 ± 3 kJ/mol   energy change -52 ± 3 kJ/mol

* * *

COCC(=[C:1]=O)[CH2:2][SH:3] → COCC([C:1](=O)[SH:3])=[CH2:2] ([1,3] shift of a group): broken C2-S3; formed C1-S3; barrier 168 ± 2 kJ/mol   energy change -49 ± 2 kJ/mol

COC[C:1](=C=O)C[SH:2] → COC[CH:1](C#[O+])C[S-:2] ([1,3] hydrogen shift): broken S2-H3; formed C1-H3; barrier 191 ± 2 kJ/mol   energy change 152 ± 9 kJ/mol

COC[C:1](C[SH:3])=[C:2]=O → COC[CH:1]1C[S:3][C:2]1=O (rearrangement): broken S3-H4; formed C1-H4, C2-S3; barrier 197 ± 3 kJ/mol   energy change -78 ± 2 kJ/mol

O=[C:4]=C(CS)[CH2:3][O:2][CH3:1] → O=[CH:4]C(CS)=[CH2:3].[CH2:1]=[O:2] (loss of formaldehyde): broken C1-H5, O2-C3; formed C4-H5; barrier 213 ± 2 kJ/mol   energy change 26 ± 2 kJ/mol

COC[C:1](=C=[O:2])[CH2:3][SH:4] → COC[C:1]#C[OH:2].[CH2:3]=[S:4] (fragmentation): broken C1-C3, S4-H5; formed O2-H5; barrier 260 ± 2 kJ/mol   energy change 248 ± 2 kJ/mol

* * *

CC[CH:1](C)[NH:2][O:3]C=[O:4] → C(=[O:3])[OH:4].CC[C:1](C)=[NH:2] (loss of formic acid): broken C1-H5, N2-O3; formed O4-H5; barrier 183 ± 2 kJ/mol   energy change -111 ± 2 kJ/mol

CCC([CH3:1])[NH:2][O:3]C=[O:4] → C(=[O:3])[OH:4].CCC1[CH2:1][NH:2]1 (loss of formic acid): broken C1-H5, N2-O3, N2-H6; formed C1-N2, N2-H5, O4-H6; barrier 237 ± 3 kJ/mol   energy change -23 ± 2 kJ/mol

C[CH2:1][CH:2](C)[NH:3][O:4]C=[O:5] → C[CH2:1][NH:3][CH:2](C)[O:5]C=[O:4] (rearrangement): broken C1-C2, N3-O4; formed C1-N3, C2-O5; barrier 251 ± 2 kJ/mol   energy change -131 ± 2 kJ/mol

* * *

CC1=N[CH:1]([OH:2])[O:3]C1 → C/C(C[OH:3])=N/[CH:1]=[O:2] (rearrangement): broken C1-O3, O2-H4; formed O3-H4; barrier 172 ± 2 kJ/mol   energy change 25 ± 2 kJ/mol

CC1=[N:1][CH:2]([OH:3])OC1 → CC(CO[CH:2]=[O:3])=[NH:1] (rearrangement): broken N1-C2, O3-H4; formed N1-H4; barrier 217 ± 2 kJ/mol   energy change -6 ± 2 kJ/mol

C[C:1]1=N[CH:2](O)[O:3][CH2:4]1 → C[CH:1](/N=[CH:2]/O)[CH:4]=[O:3] (rearrangement): broken C2-O3, C4-H5; formed C1-H5; barrier 233 ± 3 kJ/mol   energy change 20 ± 2 kJ/mol

CC1=N[CH:1]([OH:2])O[CH2:3]1 → Cc1n[cH:1]o[cH:3]1.[OH2:2] (loss of water): broken C1-O2, C3-H4; formed O2-H4; barrier 252 ± 2 kJ/mol   energy change 4 ± 2 kJ/mol

* * *

C[C@:1]1([OH:2])[C@@H](CCO)[C@@H:3]1F → C[C:1](C(CCO)[CH2:3]F)=[O:2] (rearrangement): broken C1-C3, O2-H4; formed C3-H4; barrier 277 ± 9 kJ/mol   energy change -96 ± 3 kJ/mol

C[C@@:1]1([OH:2])[C@@H](F)[C@@H:3]1CCO → C[C:1](C(F)[CH2:3]CCO)=[O:2] (rearrangement): broken C1-C3, O2-H4; formed C3-H4; barrier 298 ± 3 kJ/mol   energy change -90 ± 3 kJ/mol

C[C@@]1(O)[C@@H](F)[C@@H]1[CH2:1][CH2:2][OH:3] → C[C@@]1(O)[C@@H](F)[C@@H]1[CH3:1].[CH2:2]=[O:3] (loss of formaldehyde): broken C1-C2, O3-H4; formed C1-H4; barrier 394 ± 3 kJ/mol   energy change 85 ± 3 kJ/mol